Lowest calculated barriers found (gas phase, no zero-point energy; reactants and products apart)

From CCNSC(=O)/C(O)=C(/F)P
- CCNS/C(O)=C(\O)C(F)=P: Ea = 27.2 ± 0.8 kcal/mol, ΔE = +13.8 ± 0.8 kcal/mol
- CCNSC1=C(O)C(F)PO1: Ea = 54.1 ± 0.8 kcal/mol, ΔE = -7.0 ± 0.8 kcal/mol
- CCNSC(=O)[C@@]1(O)P[C@@H]1F: Ea = 57.9 ± 0.8 kcal/mol, ΔE = +3.3 ± 0.8 kcal/mol

---

From C#CO[SiH2]C.O/C(F)=N/CS
- C[SiH2]O/C=C/N(CS)C(=O)F: Ea = 28.6 ± 0.8 kcal/mol, ΔE = -58.0 ± 0.8 kcal/mol
- C#CO[SiH2]C.O=C(F)NCS: Ea = 31.1 ± 0.8 kcal/mol, ΔE = -20.9 ± 0.8 kcal/mol
- C=C(O[SiH2]C)C(O)(F)/N=C/S: Ea = 39.3 ± 0.8 kcal/mol, ΔE = -44.7 ± 0.8 kcal/mol
- C=C(O[SiH2]C)SC/N=C(/O)F: Ea = 54.0 ± 2.1 kcal/mol, ΔE = -45.5 ± 0.8 kcal/mol

---

From C=C=C(C)OC(N)CC
- C=CC(C)=O.CCC=N: Ea = 33.5 ± 0.6 kcal/mol, ΔE = -8.1 ± 0.6 kcal/mol
- C/C=C\N.C=CC(C)=O: Ea = 39.5 ± 0.7 kcal/mol, ΔE = -6.2 ± 0.6 kcal/mol
- CC#CC.CCC(N)=O: Ea = 47.7 ± 0.7 kcal/mol, ΔE = -12.7 ± 0.6 kcal/mol
- C=C=C=C.CCC(N)O: Ea = 82.6 ± 0.7 kcal/mol, ΔE = +28.7 ± 0.7 kcal/mol

---

From C[C@@H](F)[C@](C)(N)S
- C[C@@H](F)[C@](C)([NH3+])[S-]: Ea = 30.2 ± 0.5 kcal/mol, ΔE = +17.9 ± 0.5 kcal/mol
- CC(=N)C(C)F.S: Ea = 43.1 ± 0.5 kcal/mol, ΔE = +16.7 ± 0.5 kcal/mol
- C/C(N)=C(\C)F.S: Ea = 46.2 ± 0.5 kcal/mol, ΔE = +19.1 ± 0.5 kcal/mol
- C=C(N)C(C)F.S: Ea = 49.2 ± 0.5 kcal/mol, ΔE = +19.3 ± 0.5 kcal/mol
- C=CC(C)(N)S.F: Ea = 58.7 ± 0.5 kcal/mol, ΔE = +17.4 ± 0.5 kcal/mol
- C=C(S)C(C)F.N: Ea = 73.4 ± 0.5 kcal/mol, ΔE = +19.0 ± 0.5 kcal/mol
- C.CC(F)C(N)=S: Ea = 74.0 ± 0.5 kcal/mol, ΔE = +2.2 ± 0.5 kcal/mol